Isomers by computed energy, kcal/mol (gas phase, no zero-point energy; best shapes found)

CNC(=O)/C=N/N  0
CNC(=O)C1NN1  17 ± 1
CN/C([O-])=C\[NH+]=N  23 ± 1
C/N=C(/O)C1NN1  34 ± 1
CNC(O)=C1NN1  59 ± 1
CN[C@]1(O)[C@H]2NN21  62 ± 1

C=C1OCCC[N+]([S-])=C1C  0
C[C@]12CCCO[C@]13CSN23  9 ± 2
C=CCC(C)(N=S)C(C)=O  12 ± 2
C=C1OCCCC1(C)N=S  13 ± 2
C#COCCC/C(C)=N/S  36 ± 2

C/C(C=S)=C1\NC1=O  0
C/C(C#C[O-])=C/[S+]=N  18 ± 1
C/C(C#C[NH+]=O)=C/[S-]  54 ± 1
CC(=C=C1NO1)C=S  56 ± 1
CC(=C=C1[N-][OH+]1)C=S  91 ± 1

C=C1COC(C)/C1=N/N  0
CC1=C(N=N)C(C)OC1  1 ± 1
C=C(C)C(N=N)C(C)=O  2 ± 1
C/C=C(\N=N)C(C)C=O  3 ± 1
C=C/C(N=N)=C(/C)CO  17 ± 1

CN1SC(C)(C)OC1=C=N  0
CN1SC(C)(C)OC12C=N2  3 ± 1
C=NSC(C)(C)OC1=NC1  12 ± 1
CN1SC(C)(C)OC2=NC21  12 ± 1
C=C(C)SN(C)C1(O)C=N1  13 ± 1

C=C(CBr)SC  0
C/C=C(/Br)SC  1 ± 1
CSC1(Br)CC1  9 ± 1
CS[C@H]1C[C@H]1Br  11 ± 1
C=[S+][C-](Br)CC  33 ± 1